Ring opening, calculated barrier (electronic energies, gas phase; ±0.6 kcal/mol)

(barrier; kcal/mol)
N[C@@H]1C(=O)[C@@H]1Br | [NH2+]=C/C([O-])=C/Br | 2.3
C=COC1=COC1C | C=CO/C(C=O)=C\C | 26.3
C/C(=N/OO)C1=CCC1=O | C=CC(=C=O)/C(C)=N\OO | 29.2
CCCC12SN1CN2C | CCCC1=S=NCN1C | 29.6
OC[C@@]1(C[SiH3])C=C[C@@H]1S | OC/C(=C/C=C/S)C[SiH3] | 31.9
C=CC1=CC2=C(CC1)S2 | C=CC(=C)/C=C1/SC1=C | 34.5
OC(=S)C1C=CN1 | N=C/C=C\C(O)=S | 35.2
CC(C)(S)C1CC=C1N | C=C/C(N)=C/C(C)(C)S | 37.2
CC1=C(CCl)CC1 | C=C(C)C(=C)CCl | 37.4
NC1C=CC=CC1 | C=C/C=C\C=C/N | 50.1